Easiest reactions found, calculated (electronic energies, gas phase; products apart; closed-shell steps only)

Start: CC(=O)C(C=O)/C=C/N(C)C

| product | barrier (kcal/mol) | reaction energy (kcal/mol) | kind |
|---|---|---|---|
| CC(=O)C1=COC(N(C)C)C1 | 42.6 ± 0.8 | -10.4 ± 0.8 |  |
| C[C@@H]1O[C@H](N(C)C)C=C1C=O | 51.9 ± 0.8 | -1.2 ± 0.8 |  |
| C.CN(C)/C=C/C(=C=O)C=O | 85.7 ± 0.8 | 17.3 ± 0.8 | loss of methane |

Start: COCOCOCC1CO1

| product | barrier (kcal/mol) | reaction energy (kcal/mol) | kind |
|---|---|---|---|
| COC[O+]1COCC1C[O-] | 62.2 ± 0.4 | 45.2 ± 0.4 |  |
| COCOCOCCC=O | 62.3 ± 2.0 | -21.0 ± 0.4 |  |
| COCOCOCC(C)=O | 64.5 ± 2.0 | -27.7 ± 0.4 |  |
| COCOCO/C=C/CO | 66.5 ± 0.4 | -10.7 ± 0.4 |  |
| COCOCO/C=C\CO | 67.6 ± 0.4 | -13.0 ± 0.4 |  |
| COCOC.O=CC1CO1 | 78.7 ± 0.4 | 9.1 ± 0.4 |  |